Computed barriers and reaction energies (electronic energies, gas phase; relative to separate molecules; products apart, ions in contact; closed-shell steps only; from a machine-learned potential)

reactant: C=C1N[CH:1](C)[N:2]1C
product: C=C(/[NH+]=[CH:1]/C)[N-:2]C
bonds: broken C1-N2
reaction energy: 23.5 ± 0.5 kcal/mol
barrier: 41.7 ± 0.5 kcal/mol

reactant: C=C1N[CH:1](C)[N:2]1C
product: C=C(/[NH+]=[CH:1]\C)[N-:2]C
bonds: broken C1-N2
reaction energy: 28.1 ± 0.5 kcal/mol
barrier: 44.8 ± 0.5 kcal/mol

reactant: CC1N(C)C(=[CH2:1])[NH:2]1
product: CC1N(C)C([CH3:1])=[N:2]1
bonds: broken N2-H3; formed C1-H3
reaction energy: -8.4 ± 0.5 kcal/mol
barrier: 68.9 ± 0.5 kcal/mol

reactant: FCC(N=[NH:2])=[CH2:1]
product: FCC1=N[NH:2][CH2:1]1
bonds: formed C1-N2
reaction energy: 6.2 ± 0.4 kcal/mol
barrier: 37.6 ± 0.4 kcal/mol

reactant: N=N[C:2](=[CH2:1])[CH2:3][F:4]
product: N=N[C:2]1([F:4])[CH2:1][CH2:3]1
bonds: broken C3-F4; formed C1-C3, C2-F4
reaction energy: 5.5 ± 0.4 kcal/mol
barrier: 76.1 ± 2.0 kcal/mol

reactant: C=N[CH:1](/C(N)=C(/CCC)[OH:3])[Cl:2]
product: C=N/[CH:1]=C(\N)C(CCC)=[O:3].[ClH:2]
bonds: broken C1-Cl2, O3-H4; formed Cl2-H4
reaction energy: -2.6 ± 0.8 kcal/mol
barrier: 10.5 ± 0.8 kcal/mol

reactant: CCC/[C:4](O)=C(\N)[CH:3](Cl)[N:2]=[CH2:1]
product: CCC[CH:4](O)/C(N)=[CH:3]/Cl.[CH:1]#[N:2]
bonds: broken C1-H5, N2-C3; formed C4-H5
reaction energy: 3.1 ± 0.8 kcal/mol
barrier: 51.2 ± 0.8 kcal/mol

reactant: CCC/C(O)=C(/C(Cl)[N:2]=[CH2:1])[NH2:3]
product: CCC/C(O)=C1/C(Cl)[NH:2][CH2:1][NH:3]1
bonds: broken N3-H4; formed C1-N3, N2-H4
reaction energy: -7.7 ± 0.8 kcal/mol
barrier: 57.9 ± 0.8 kcal/mol

reactant: CC[C@H:3]1[C@@H:1](C)[NH:2]1
product: CC[CH2:3][C:1](C)=[NH:2]
bonds: broken C1-H4, N2-C3; formed C3-H4
reaction energy: -18.4 ± 0.4 kcal/mol
barrier: 60.5 ± 2.0 kcal/mol

reactant: CC[C@H]1[C@@H:1]([CH3:3])[NH:2]1
product: CCC([CH:1]=[CH2:3])[NH2:2]
bonds: broken C1-N2, C3-H4; formed N2-H4
reaction energy: -8.2 ± 0.4 kcal/mol
barrier: 80.7 ± 2.0 kcal/mol

reactant: C/[CH:1]=C(\N)[CH2:2][N:3](C)[CH3:4]
product: C[CH2:1]C(N)=[CH2:2].C[N:3]=[CH2:4]
bonds: broken C2-N3, C4-H5; formed C1-H5
reaction energy: 17.4 ± 0.6 kcal/mol
barrier: 60.5 ± 0.6 kcal/mol

reactant: CN(C)C/C(=[CH:1]/C)[NH2:2]
product: CN(C)CC([CH2:1]C)=[NH:2]
bonds: broken N2-H3; formed C1-H3
reaction energy: -0.1 ± 0.6 kcal/mol
barrier: 81.3 ± 0.6 kcal/mol

reactant: C/[CH:1]=C(\N)C[N:2](C)[CH3:3]
product: C[C:1](=C(N)C[NH:2]C)[CH3:3]
bonds: broken C1-H4, N2-C3; formed C1-C3, N2-H4
reaction energy: -2.3 ± 0.6 kcal/mol
barrier: 108.7 ± 0.6 kcal/mol

reactant: CN/C(=C/[CH:2](N)[SH:3])[OH:1]
product: CNC(/C=[CH:2]\N)=[O:1].[SH2:3]
bonds: broken O1-H4, C2-S3; formed S3-H4
reaction energy: -13.8 ± 0.6 kcal/mol
barrier: 13.6 ± 0.6 kcal/mol

reactant: CN/C(O)=C/C([NH2:1])[SH:2]
product: CN/C(O)=C/C([NH3+:1])[S-:2]
bonds: broken S2-H3; formed N1-H3
reaction energy: 11.3 ± 0.6 kcal/mol
barrier: 26.9 ± 0.6 kcal/mol

reactant: C=C[O:1][CH2:2]C#C[OH:3]
product: C(=C=[O:3])=[CH2:2].C=C[OH:1]
bonds: broken O1-C2, O3-H4; formed O1-H4
reaction energy: -1.3 ± 0.3 kcal/mol
barrier: 51.0 ± 0.3 kcal/mol

reactant: C=C[O:1][CH2:2]C#[C:3]O
product: C=C[O:1][C:3](O)=C=[CH2:2]
bonds: broken O1-C2; formed O1-C3
reaction energy: -10.4 ± 0.3 kcal/mol
barrier: 59.1 ± 0.3 kcal/mol

reactant: C=COC[C:1]#C[OH:2]
product: C=COC[CH:1]=C=[O:2]
bonds: broken O2-H3; formed C1-H3
reaction energy: -32.7 ± 0.3 kcal/mol
barrier: 60.6 ± 0.3 kcal/mol

reactant: O[C:4]#C[CH2:3]O[CH:2]=[CH2:1]
product: O[C:4]1=C=[CH:3]O[CH:2]1[CH3:1]
bonds: broken C3-H5; formed C1-H5, C2-C4
reaction energy: -11.2 ± 0.3 kcal/mol
barrier: 71.8 ± 2.0 kcal/mol

reactant: CS(=O)(=O)[CH2:1]C=O.C[S+](C)[CH2-:2]
product: CS(=O)([O-])=[CH:1]C=O.C[S+](C)[CH3:2]
bonds: broken C1-H3; formed H3-C2
reaction energy: -14.2 ± 0.8 kcal/mol
barrier: 5.0 ± 0.8 kcal/mol

reactant: C[S:1](=O)(CC=O)=[O:2].[CH2-][S+](C)[CH3:3]
product: [CH2-][S+](C)[CH2:3][S:1](C)(=O)(CC=O)[OH:2]
bonds: broken C3-H4; formed S1-C3, O2-H4
reaction energy: 56.4 ± 0.8 kcal/mol
barrier: 81.0 ± 0.9 kcal/mol

reactant: C[C@@]1(N)C(=O)N[NH:1][C@H:2]1[NH2:3]
product: CC(N)(C(=O)N[NH2:1])[CH:2]=[NH:3]
bonds: broken N1-C2, N3-H4; formed N1-H4
reaction energy: 6.1 ± 0.6 kcal/mol
barrier: 62.9 ± 0.6 kcal/mol

reactant: C[C@]1([NH2:1])[C@H](N)NN[C:2]1=[O:3]
product: C[C@]12[C@H](N)NN[C@@:2]1([OH:3])[NH:1]2
bonds: broken N1-H4; formed N1-C2, O3-H4
reaction energy: 38.9 ± 0.6 kcal/mol
barrier: 63.3 ± 0.6 kcal/mol

reactant: C[C@@:1]1(N)C(=[O:2])NN[C@H:3]1[NH2:4]
product: C/[C:1](N)=C(/NN[CH:3]=[NH:4])[OH:2]
bonds: broken C1-C3, N4-H5; formed O2-H5
reaction energy: 26.3 ± 0.7 kcal/mol
barrier: 65.8 ± 0.6 kcal/mol

reactant: C[C@]1([NH2:1])[C@H](N)N[NH:3][C:2]1=O
product: C[C@]12[C@H](N)N[NH2+:3][C@@:2]1([O-])[NH:1]2
bonds: broken N1-H4; formed N1-C2, N3-H4
reaction energy: 52.2 ± 0.6 kcal/mol
barrier: 66.0 ± 0.6 kcal/mol

reactant: C[C@]1(N)[C@H](N)[NH:3]N[C:1]1=[O:2]
product: C[C@]1(N)[C@H](N)[N:3]2N[C@@:1]12[OH:2]
bonds: broken N3-H4; formed C1-N3, O2-H4
reaction energy: 44.0 ± 0.6 kcal/mol
barrier: 93.1 ± 0.7 kcal/mol

reactant: C/[CH:1]=N/[SH:2].OC[C:3](C1=NOO1)=[S:4]
product: C[C@@H:1](N=[S:2])[S:4][C@@H:3](CO)C1=NOO1
bonds: broken S2-H5; formed C1-S4, H5-C3
reaction energy: -2.8 ± 2.2 kcal/mol
barrier: 20.3 ± 0.9 kcal/mol

reactant: OC[C:3](C1=NOO1)=[S:4].S/[N:2]=C/[CH3:1]
product: OC[CH:3](C1=NOO1)[S:4][N:2](S)C=[CH2:1]
bonds: broken C1-H5; formed N2-S4, H5-C3
reaction energy: -1.8 ± 0.8 kcal/mol
barrier: 35.2 ± 0.8 kcal/mol

reactant: CC(C)S[CH:1](C)[S:2][F:3]
product: CC(C)S[C:1](C)=[S:2].[FH:3]
bonds: broken C1-H4, S2-F3; formed F3-H4
reaction energy: -10.1 ± 0.6 kcal/mol
barrier: 55.4 ± 0.6 kcal/mol

reactant: CC(C)[S:1][CH:2](C)[S:3][F:4]
product: CC(C)[S:1][F:4].C[CH:2]=[S:3]
bonds: broken S1-C2, S3-F4; formed S1-F4
reaction energy: 23.8 ± 0.6 kcal/mol
barrier: 59.3 ± 2.1 kcal/mol

reactant: CC(C)S[CH:1]([CH3:2])[S:3]F
product: CC(C)S[CH:1]=[CH2:2].F[SH:3]
bonds: broken C1-S3, C2-H4; formed S3-H4
reaction energy: 31.6 ± 0.6 kcal/mol
barrier: 64.6 ± 0.6 kcal/mol

reactant: C[CH:1](C)[S:2][CH:3](C)[S:4][F:5]
product: C[C:1](C)=[S:2].C[CH:3]=[S:4].[FH:5]
bonds: broken C1-H6, S2-C3, S4-F5; formed F5-H6
reaction energy: 19.5 ± 0.6 kcal/mol
barrier: 71.6 ± 2.1 kcal/mol

reactant: CC(SF)[S:3][CH:2](C)[CH3:1]
product: CC(SF)[SH:3].C[CH:2]=[CH2:1]
bonds: broken C1-H4, C2-S3; formed S3-H4
reaction energy: 25.6 ± 0.6 kcal/mol
barrier: 76.7 ± 0.6 kcal/mol

reactant: CC(SC(C)[S:2][F:3])[CH3:1]
product: C[C@H]1S[C@H](C)[S:2][CH2:1]1.[FH:3]
bonds: broken C1-H4, S2-F3; formed C1-S2, F3-H4
reaction energy: -15.6 ± 0.6 kcal/mol
barrier: 78.0 ± 0.6 kcal/mol

reactant: COC(=O)[C@H:2]1N[C@H:1]1C#N
product: CO/C([O-])=[CH:2]\[NH+]=[CH:1]\C#N
bonds: broken C1-C2
reaction energy: 5.7 ± 0.6 kcal/mol
barrier: 39.8 ± 0.7 kcal/mol